[1,3] hydrogen shift: 15 computed examples (gas phase, electronic energies; closed-shell steps only; machine-learned potential, ±2 kJ/mol)

reaction energy in kJ/mol
CS(=O)C(Cl)Cl | [CH2-][S+](O)C(Cl)Cl | 128
CCC(=S)C(Cl)N=O | CCC(=S)/C(Cl)=N\O | -64
C=C(N)C(Br)=C=O | CC(=N)C(Br)=C=O | -29
CSC(=O)C(=C=O)CO | CSC(=O)/C(C=O)=C\O | -9
CC(=S)SC(C)O | C=C(S)SC(C)O | 59
NCC(Cl)Cl | [NH3+]C[C-](Cl)Cl | 248
CC(C)(C)C(S)NN | CC(C)(C)[C-](S)N[NH3+] | 263
C=C(N)COC(O)OC | COC(O)OCC(C)=N | -14
CC(=O)CC(Cl)Cl | C/C(O)=C\C(Cl)Cl | 44
N/C=C/CNCCCl | N=CCCNCCCl | -4
CC(=S)[C@@H]1C[C@H]1S[SiH3] | C/C(S)=C1/CC1S[SiH3] | 65
CC[C@@H]1O[Si@@H](C)CC1=O | CC[C@@H]1O[Si@@H](C)C=C1O | 20
CC1=NCC(=O)C1 | CC1=NCC(O)=C1 | 25
C=C(OCC=O)P(C)F | C=C(O/C=C/O)P(C)F | 41
CC(C)(C)C1CSC1=O | CC(C)(C)C1=C(O)SC1 | 101